Retro-[4+2] cycloaddition, calculated (electronic energies, gas phase; products apart; closed-shell steps only; from a machine-learned potential, ±0.6 kcal/mol)

(reaction energy, barrier; kcal/mol)
NN1C=CCNC1>>C=C/C=N/N.C=N  23  48
NC1COC=NC1(F)F>>C=CN.O=CN=C(F)F  33  60
CC1CC=C(F)ON1>>C=CC(=O)F.CC=N  -26  20
FC1=N[C@H]2C[C@@H]1CO2>>C=O.FC1=CCC=N1  23  36
COC1NC=NCO1>>C=NC=N.COC=O  16  41
COC1=NCC=C=C1Cl>>C=CC#CCl.COC#N  19  49
ClC1=NCCC(C2(Cl)CC2)O1>>C=CC1(Cl)CC1.C=NC(=O)Cl  29  44
CC1CN(C)OC(F)=N1>>C/C=N/C(=O)F.C=NC  -13  25
C[C@]12N=C[C@H]1C(=O)S2>>CC1=NC=C1.O=C=S  31  48
CP1C=CCCC1>>C=C.C=C/C=P/C  47  59